Calculated relative energies of isomers, kcal/mol (electronic energies, gas phase; best shapes found; ±0.7 kcal/mol)

N=C(CN)c1[nH]ccc1N < N=C1C=CN/C1=C(/N)CN < N=C(CN)C1=NCC=C1N
0.0, 8.4, 10.0